Calculated reactions, lowest barriers found (electronic energies, gas phase; from a machine-learned potential, ±0.7 kcal/mol)

Reactant: COC(C)(C#CN)NCS
Product: COC(C)(C#CN)[NH2+]C[S-]
Reaction energy: +22.5 kcal/mol
Barrier: 31.7 kcal/mol

Reactant: COC(C)(C#CN)NCS
Product: COC1(C)C=C(N)SCN1
Reaction energy: -39.4 kcal/mol
Barrier: 57.2 kcal/mol

Reactant: COC(C)(C#CN)NCS
Product: COC(C)(C=C=N)NCS
Reaction energy: -11.5 kcal/mol
Barrier: 77.5 kcal/mol